Calculated reactions (gas phase, electronic energies; relative to separate molecules; closed-shell steps only)

**C=C/C=C/OC.Cc1ccc(CBr)cc1**

| product | barrier (kJ/mol) |
|---|---|
| CO[C@H]1C=CC[C@@H]2C=C(CBr)C=C[C@@]21C | 160 ± 5 |

* * *

**CBC.CCBr**

| product | barrier (kJ/mol) |
|---|---|
| CB(C)C(C)Br.[H][H] | 119 ± 2 |
| CB(C)CCBr.[H][H] | 122 ± 2 |
| C.CBC(C)Br | 145 ± 2 |
| C.CBCCBr | 155 ± 2 |

* * *

**C=CC=C.CC(=O)NCBr**

| product | barrier (kJ/mol) |
|---|---|
| C=CC(Br)CCNC(C)=O | 168 ± 3 |
| C=CC(C)OC(=C)NCBr | 193 ± 3 |
| C=CCCOC(=C)NCBr | 210 ± 3 |
| C=CC(C)CC(=O)NCBr | 231 ± 9 |
| C=C=CCC(C)(O)NCBr | 232 ± 3 |
| C=CC(CNCBr)C(C)=O | 256 ± 3 |

* * *

**C[Si]1(C)CCC1=O**

| product | barrier (kJ/mol) |
|---|---|
| C[Si]1(C)CC1.[C-]#[O+] | 177 ± 2 |
| C[Si]1(C)CC[C]O1 | 189 ± 2 |
| C[SiH](C)CC=C=O | 249 ± 2 |
| C[Si]1(C)CC=C1O | 303 ± 2 |

* * *

**CC(C)(S)C(=S)/C=C\O**

| product | barrier (kJ/mol) |
|---|---|
| CC(C)(S)/C(S)=C/C=O | 29 ± 3 |

* * *

**BO.CC(=O)NCBr**

| product | barrier (kJ/mol) |
|---|---|
| CC(NCBr)OBO | 59 ± 2 |
| BOC(C)=O.NCBr | 168 ± 2 |
| BOC(=O)NCBr.C | 362 ± 2 |

* * *

**CCCBr.[SiH4]**

| product | barrier (kJ/mol) |
|---|---|
| CCC.[SiH3]Br | 280 ± 2 |
| [H][H].[SiH3]CCCBr | 338 ± 2 |
| CCC([SiH3])Br.[H][H] | 342 ± 2 |
| CC([SiH3])CBr.[H][H] | 351 ± 2 |

* * *

**CBr.NO**

| product | barrier (kJ/mol) |
|---|---|
| C[NH2+]O.[Br-] | 222 ± 1 |
| Br.CON | 242 ± 1 |